Computed reactions, easiest found (gas phase, no zero-point energy; reactants and products apart; closed-shell steps only)

reaction, barrier, reaction energy (eV)
CC(C)=C=CN.CC1=C(CO)C1>>CC(C)=CC=N.CC1=C(CO)C1  2.74 ± 0.04  -0.80 ± 0.04
C=C(S)NC(=O)CO>>C=C(S)/N=C(/O)CO  2.02 ± 0.02  0.58 ± 0.02
C=C(S)NC(=O)CO>>C=C([S-])[NH2+]C(=O)CO  2.03 ± 0.02  1.23 ± 0.02
C=C(S)NC(=O)CO>>C/C(S)=N/C(=O)CO  2.62 ± 0.02  -0.11 ± 0.02
C=C(S)NC(=O)CO>>C=C([SH2+])/N=C(\[O-])CO  2.71 ± 0.02  2.43 ± 0.02
C=C(S)NC(=O)CO>>C=C(S)/N=C(\O)CO  2.71 ± 0.03  0.43 ± 0.02
C=C(S)NC(=O)CO>>C#CS.N=C(O)CO  3.14 ± 0.02  2.06 ± 0.02
C=C(S)NC(=O)CO>>C=C(S)N=C=O.CO  4.58 ± 0.02  0.90 ± 0.02
CCC(=N)CC(C)(C)C(C)C>>C=C(N)CC.CC(C)=C(C)C  2.46 ± 0.03  1.00 ± 0.03
CCC(=N)CC(C)(C)C(C)C>>C=C(C)C(C)C.C=C(N)CC  2.46 ± 0.03  1.03 ± 0.03
N#CC12[CH-][S+]1N2.S=N[C@H]1C[C@@H]1Cl>>Cl[C@H]1C[C@@H]1N1N=C=C2NS[C@H]2S1  1.24 ± 0.09  1.22 ± 0.09
C=CP(C)N.Cl/C(Br)=C1\CP1>>CP(N)CCC(Cl)(Br)C1=PC1  1.14 ± 0.03  -1.17 ± 0.03
C=CP(C)N.Cl/C(Br)=C1\CP1>>C[C@H](P(C)N)[C@](Cl)(Br)C1=CP1  1.82 ± 0.03  -0.84 ± 0.03
C=C(C)OC(S)(S)CO>>CC(C)=O.OCC(=S)S  0.89 ± 0.03  -0.42 ± 0.03
C=C(C)OC(S)(S)CO>>C=C(C)O.OCC(=S)S  1.46 ± 0.03  0.06 ± 0.03
C=C(C)OC(S)(S)CO>>C=C(C)OC(=S)CO.S  1.75 ± 0.03  0.08 ± 0.03
C=C(C)OC(S)(S)CO>>CC1(C)OCC(S)(S)O1  2.07 ± 0.03  -0.92 ± 0.03
CCC(C)(N)C(=C=O)C=N>>C#N.CCC(C)(N)C#CO  2.49 ± 0.03  1.97 ± 0.03
CCC(C)(N)C(=C=O)C=N>>C/C=C(\C)N.N=CC#CO  2.51 ± 0.03  2.45 ± 0.03
CCC(C)(N)C(=C=O)C=N>>CC[C@]1(C)NC(=O)[C@@H]1C=N  2.84 ± 0.03  -0.45 ± 0.03
CCC(C)(N)C(=C=O)C=N>>CC[C@]1(C)N[C@]1(C=N)C=O  3.01 ± 0.09  0.52 ± 0.03
CCC(C)(N)C(=C=O)C=N>>C.CCC(=N)C(=C=O)C=N  4.22 ± 0.03  0.51 ± 0.03
C[C@H]1N[C@H]2CCC=C1[C@@H]2C>>C=CNC(C)/C(C=C)=C/C  1.97 ± 0.03  -0.19 ± 0.03
C[C@H]1N[C@H]2CCC=C1[C@@H]2C>>C[C@H]1N2[C@H]3CCC[C@@]12[C@@H]3C  3.30 ± 0.03  0.63 ± 0.03